Isomers, calculated energies in kcal/mol (gas phase, no zero-point energy; best shapes found; from a machine-learned potential, ±0.5 kcal/mol)

| isomer | energy |
|---|---|
| C=NCNC[SiH2]O | 0.0 |
| C[SiH]1CNCN1O | 31.7 |
| ON1CNC[SiH2]C1 | 51.4 |
| C[SiH2]CNCN=O | 64.0 |

| isomer | energy |
|---|---|
| CCC(=N)C(C)C | 0.0 |
| CCC(N)=C(C)C | 3.1 |
| C/C=C(\[NH3+])[C-](C)C | 71.7 |

| isomer | energy |
|---|---|
| CCC1(F)CCBOC1=S | 0.0 |
| O=C(S)C1(F)CCBCC1 | 20.2 |
| OC(=S)C1(F)CCBCC1 | 24.0 |

| isomer | energy |
|---|---|
| COc1ccc(/C=C/C=C\C=O)cc1 | 0.0 |
| COc1ccc(C/C=C\C=C=O)cc1 | 6.5 |
| COc1ccc([C@H]2C=C[C@@H]3O[C@@H]32)cc1 | 13.5 |